Computed reactions and their energies (gas phase, no zero-point energy; reactants and products apart; closed-shell steps only)

COC[SiH3:1].C[C:2]1(P)C[NH:3]1>>COC[SiH2:1][NH:3]C[CH:2](C)P
broken Si1–H4, C2–N3; formed Si1–N3, H4–C2
ΔE = -220 ± 3 kJ/mol

CC1(P)[CH2:2][NH:3]1.COC[SiH3:1]>>COC[SiH2:1][NH:3]C(C)(P)[CH3:2]
broken Si1–H4, C2–N3; formed Si1–N3, H4–C2
ΔE = -227 ± 3 kJ/mol

Br[C:2](NON1OO1)=[O:1].O=COC(Cl)[OH:3]>>O=CO[C@@H](Cl)[O:3][C@:2](Br)(NON1OO1)[OH:1]
broken O3–H4; formed O1–H4, C2–O3
ΔE = 24 ± 4 kJ/mol

OCC/[CH:1]=C\[SH:2]>>OCC[CH2:1]C=[S:2]
broken S2–H3; formed C1–H3
ΔE = 0 ± 2 kJ/mol

O[CH2:3][CH2:2]/C=C\[SH:1]>>C(C=[CH2:2])=[S:1].O[CH3:3]
broken S1–H4, C2–C3; formed C3–H4
ΔE = 92 ± 2 kJ/mol

S/C=C\[CH2:1][CH2:2][OH:3]>>S/C=C\[CH3:1].[CH2:2]=[O:3]
broken C1–C2, O3–H4; formed C1–H4
ΔE = 76 ± 2 kJ/mol